Calculated barriers (gas phase, no zero-point energy; relative to separate molecules; machine-learned potential)

BC(F)CC
1. CCCBF; Ea = 0.84 ± 0.02 eV
2. B=C(F)CC.[H][H]; Ea = 2.57 ± 0.02 eV  (loss of hydrogen)
3. B=CCC.F; Ea = 3.16 ± 0.02 eV  (loss of hydrogen fluoride)
CSCOC(C)(O)O
1. CC(=O)O.CSCO; Ea = 1.43 ± 0.02 eV  (loss of acetic acid)
2. CSCOC(C)=O.O; Ea = 1.86 ± 0.02 eV  (loss of water)
3. C=C(O)OCSC.O; Ea = 2.72 ± 0.02 eV  (loss of water)
4. CC(=O)O.O.[CH]SC; Ea = 2.75 ± 0.03 eV
5. C.CSCOC(=O)O; Ea = 3.40 ± 0.02 eV  (loss of methane)
C=C1C(C)=C2NCCC12
1. C=C=C(C)C1=CCCN1; Ea = 1.38 ± 0.03 eV  (ring opening)
2. CC1=C(C)C2CCN=C12; Ea = 2.78 ± 0.03 eV  ([1,5] hydrogen shift)
3. C=C1[C@]2(C)[C@@H]3CCN[C@@]132; Ea = 3.46 ± 0.03 eV
4. CC1=C(C)C2=C1CCN2; Ea = 3.64 ± 0.03 eV  ([1,5] hydrogen shift)
5. CC1=C(C)C2CC=[NH+][C-]12; Ea = 3.85 ± 0.09 eV  ([1,5] hydrogen shift)
C=C=C/C(CCC)=N\C
1. C=C/C=C(/CCC)N=C; Ea = 1.21 ± 0.03 eV  ([1,5] hydrogen shift)
C1S[C@H]2C[SiH2][C@@H]12
1. C=C[SiH2]CC=S; Ea = 1.94 ± 0.09 eV
2. C1=CCS[SiH2]C1; Ea = 2.48 ± 0.02 eV
CC(C)/N=C(/Cl)C(N)F
1. CC(C)/N=C(/Cl)C=N.F; Ea = 1.91 ± 0.03 eV  (loss of hydrogen fluoride)
2. CC(C)=N/C(Cl)=C/N.F; Ea = 2.37 ± 0.03 eV  (loss of hydrogen fluoride)
3. C=CC.N=C(Cl)C(N)F; Ea = 3.06 ± 0.03 eV  (loss of propene)
4. C.C/C=N/C(Cl)=C(\N)F; Ea = 3.46 ± 0.03 eV  (loss of methane)
COC1([O-])C=CC(=O)C(OC(C)=O)=C1
1. CC(=O)OC1=C=C([O-])C=CC1=O.CO; Ea = 1.13 ± 0.09 eV  (loss of methanol)
C1=C2CCNN2N1.COC1=NC1Cl
1. CO[C@]1([C@@H]2NN3NCC[C@@]23Cl)C=N1; Ea = 1.31 ± 0.04 eV